Isomers by computed energy, kcal/mol (gas phase, electronic energies; best shapes found; ±0.6 kcal/mol)

C=C(F)C(=C)C(=C)Br  0.0
C=C(F)C1=C(Br)CC1  3.6
C=C(Br)C1=C(F)CC1  4.7